Computed reactions, easiest found (electronic energies, gas phase; reactants and products apart; closed-shell steps only; machine-learned potential)

{"reactant": "C/[O+]=C(\\O)CCC(=O)O", "reactions_kcal_mol": [{"product": "COC(=O)CCC(O)=[OH+]", "reaction_energy": 14, "barrier": 16, "error": 1, "type": "[1,6] hydrogen shift"}, {"product": "CO/C(O)=C/CC(O)=[OH+]", "reaction_energy": 30, "barrier": 39, "error": 1, "type": "[1,4] hydrogen shift"}, {"product": "CCC(=[OH+])OC(=O)OC", "reaction_energy": 20, "barrier": 70, "error": 1}, {"product": "C/[O+]=C(\\O)CC=C(O)O", "reaction_energy": 26, "barrier": 87, "error": 1, "type": "[1,3] hydrogen shift"}]}

{"reactant": "C[C@@H]1NC[C@H]2O[C@H](Cl)[C@@]12C", "reactions_kcal_mol": [{"product": "CC1=CCNC1C.O=CCl", "reaction_energy": 6, "barrier": 55, "error": 1, "type": "retro-[2+2] cycloaddition"}, {"product": "C[C@@H]1NC=C[C@@]1(C)[C@H](O)Cl", "reaction_energy": -11, "barrier": 62, "error": 1}, {"product": "C/C(=C\\Cl)C(C)NCC=O", "reaction_energy": 6, "barrier": 70, "error": 1}]}

{"reactant": "C=C(N)C1NS1.FC#CC(F)Cl", "reactions_kcal_mol": [{"product": "F.N=C(CC(F)=C=CCl)C1NS1", "reaction_energy": -31, "barrier": 9, "error": 1}]}

{"reactant": "OC12CN(C1)C2.OC1OO1", "reactions_kcal_mol": [{"product": "OC1OCC2(O)CN(C2)O1", "reaction_energy": -74, "barrier": 60, "error": 2}]}

{"reactant": "CB(N)c1ccoc1", "reactions_kcal_mol": [{"product": "CB=N.c1ccoc1", "reaction_energy": 38, "barrier": 79, "error": 1}, {"product": "C=C=C(C=O)B(C)N", "reaction_energy": 24, "barrier": 90, "error": 1}, {"product": "CB1NC2OCC=C12", "reaction_energy": 47, "barrier": 104, "error": 1}]}

{"reactant": "CC[C@@H]1CN[C@H]1F", "reactions_kcal_mol": [{"product": "CCC1C=NC1.F", "reaction_energy": 16, "barrier": 46, "error": 1, "type": "loss of hydrogen fluoride"}, {"product": "CCC1=CNC1.F", "reaction_energy": 23, "barrier": 49, "error": 1, "type": "loss of hydrogen fluoride"}, {"product": "C=CCC.N=CF", "reaction_energy": 11, "barrier": 66, "error": 2, "type": "retro-[2+2] cycloaddition"}]}